Calculated reactions (electronic energies, gas phase; closed-shell steps only)

Start: CCCC(=O)N(C)CSC
→ CCCC(=O)CSCNC: barrier 3.31 ± 0.03 eV
→ C=NC.C=S.CCCC=O: barrier 3.34 ± 0.03 eV
→ C=NCSC.CCCC=O: barrier 3.98 ± 0.03 eV
→ CSCNC(=O)CC(C)C: barrier 5.21 ± 0.09 eV